Isomers, calculated energies in kcal/mol (gas phase, no zero-point energy; best shapes found; machine-learned potential)

CC1CCNC(C)(C)N[SiH2]1 < CCC1(C)NC(C)(C)N[SiH2]1 < CC1([SiH3])CCNC(C)(C)N1 < CC(C)=NC(C)([SiH3])CCN < C=CC(C)([SiH3])NC(C)(C)N
0.0, 5.0 ± 0.7, 29.8 ± 0.7, 40.5 ± 0.7, 43.6 ± 0.7

CN(/C=C/[N+](=O)[O-])CC(F)F < C[N+](=C=CN([O-])O)CC(F)F < CN(C=C=[N+]([O-])O)CC(F)F
0.0, 35.5 ± 0.8, 42.3 ± 0.8

C=NOC=O < O=C/C=N\O < O=N/C=C\O < O=N/C=C/O < O=CCN=O < C=CON=O
0.0, 5.8 ± 0.3, 18.5 ± 0.4, 20.6 ± 0.3, 22.3 ± 0.3, 32.7 ± 0.3

CN(/C=C/C(F)(F)F)CCC(=O)O < CN1CCC(=O)OC(C(F)(F)F)C1 < CN(/C=C/C(F)(F)F)CC=C(O)O
0.0, 6.6 ± 0.9, 24.2 ± 0.9